[1,3] hydrogen shift, calculated reaction energy and barrier (gas phase, no zero-point energy; closed-shell steps only; from a machine-learned potential)

reaction energy, barrier in kcal/mol
CC(=O)N/C=N/N>>CC(=O)/N=C/NN  +0.3 ± 0.5  47.2 ± 0.5
ON/C=C/C(O)NCl>>O/N=C/CC(O)NCl  -14.2 ± 0.6  53.9 ± 0.6
NB(N)C1(Br)CC1>>N=[B-]([NH3+])C1(Br)CC1  +43.4 ± 0.5  59.5 ± 0.5
C[C@@H](O)[C@H](NN)[C@H](O)F>>C[C@@H](O)[C-](N[NH3+])[C@H](O)F  +61.0 ± 0.6  63.9 ± 0.6
C=COC(=O)C[Si](C)(C)C>>C=CO/C(O)=C/[Si](C)(C)C  +24.1 ± 0.7  69.1 ± 0.7
N/N=C/c1ccc(Cl)cc1>>N=NCc1ccc(Cl)cc1  +9.1 ± 0.7  69.5 ± 0.7
C=C(C)C(C)C(N)=O>>C=C(C)/C(C)=C(\N)O  +22.4 ± 0.6  71.0 ± 0.6
[BH3-][NH2+]CC=O>>[BH3-][NH2+]/C=C/O  +12.3 ± 0.3  74.1 ± 0.4
C=COC(=O)CN>>C=CO/C(O)=C\N  +25.8 ± 0.5  78.0 ± 0.5
CC(N)CC1=CCN1>>CC(N)/C=C1/[CH-]C[NH2+]1  +43.1 ± 0.6  79.7 ± 0.6